Loss of methanol, calculated (gas phase, no zero-point energy; products apart, ions in contact; closed-shell steps only; machine-learned potential)

barrier, reaction energy in kcal/mol
COCC([O-])O → C=C([O-])O.CO: 62.1 ± 0.4, -21.5 ± 0.2
C[C@]1(F)CNC[C@](O)(CO)C1 → CC1(F)CNCC(=O)C1.CO: 89.2 ± 0.8, 19.1 ± 0.8
COC1(N)COC1 → CO.N=C1COC1: 58.2 ± 0.5, 17.6 ± 0.5
CB(C)C(O)(Br)CO → CO.C[B-](C)(Br)C#[O+]: 73.1 ± 2.1, -7.2 ± 0.6
CCC(C)(C)OC → CC=C(C)C.CO: 67.7 ± 0.3, 16.6 ± 0.3
CC/C(=C\OC)OC → CCC#COC.CO: 79.1 ± 0.3, 38.0 ± 0.3
CNC(C)CP(O)OC → CC1CP([O-])[NH+]1C.CO: 42.3 ± 0.6, 33.1 ± 0.6
CC[C@](C)(F)[C@@H](N)OC → CCC(C)(F)[C]N.CO: 57.5 ± 0.6, 46.7 ± 0.6
CONCN(C)S → CN(S)C=N.CO: 57.1 ± 0.5, -28.9 ± 0.5
CC[C@](C)(F)[C@@H](N)OC → CCC(C)(F)C=N.CO: 60.3 ± 0.6, 16.5 ± 0.6
CCC(C)(C)OC → C=C(C)CC.CO: 66.3 ± 0.3, 17.6 ± 0.3
CO[C@](C)(O)[C@H](C)CN → CC(=O)C(C)CN.CO: 48.0 ± 0.6, 13.5 ± 0.6